Loss of methanol, calculated barrier and reaction energy (gas phase, no zero-point energy; products apart; closed-shell steps only; from a machine-learned potential)

barrier, reaction energy in kcal/mol
CCCC(S)(C/C=N\N)OC | CCCC(=S)C/C=N\N.CO | 40.0 ± 0.8 | 13.4 ± 0.8
CONC/N=N\CF | CO.N=C/N=N\CF | 55.5 ± 0.6 | -19.9 ± 0.6
CO[C@H]1CC(=S)C[C@H]1C | CC1C=CC(=S)C1.CO | 55.5 ± 0.6 | 11.4 ± 0.6
CO[C@H](C)[C@H](N)[C@@](C)(F)Cl | C=C[C@H](N)[C@@](C)(F)Cl.CO | 69.2 ± 0.7 | 18.4 ± 0.7
COC(=O)C(=C=O)CO | CO.O=C=C1COC1=O | 70.6 ± 0.4 | 34.8 ± 0.4
C=NC1NCN(OC)CO1 | C=NC1NCN=CO1.CO | 96.5 ± 0.7 | -27.0 ± 0.7